Computed reactant, transition state and product (gas phase, electronic energies; ±0.5 kcal/mol)

CC1=NCCC1O → CC1=NCC=C1.O (loss of water)

Reactant (Å):
C -0.895 -1.739 -0.930
C -0.517 -0.554 -0.107
N -1.079 -0.274 1.000
C -0.473 0.934 1.565
C 0.619 1.411 0.588
C 0.601 0.379 -0.536
O 1.859 -0.291 -0.586
H -1.239 -1.425 -1.917
H -0.033 -2.392 -1.075
H -1.683 -2.301 -0.437
H -0.079 0.688 2.552
H -1.256 1.677 1.711
H 0.414 2.410 0.213
H 1.607 1.416 1.042
H 0.386 0.825 -1.512
H 1.892 -0.825 -1.383

Transition state (Å), 66.8 kcal/mol above it:
C 0.014 -2.115 -0.730
C 0.135 -0.640 -0.575
N -0.271 0.204 -1.457
C -0.011 1.554 -0.969
C 0.522 1.401 0.445
C 0.699 0.011 0.613
O -0.926 0.103 1.842
H 0.985 -2.596 -0.620
H -0.398 -2.353 -1.706
H -0.640 -2.509 0.048
H -0.933 2.131 -1.038
H 0.717 2.028 -1.631
H 1.201 2.116 0.890
H -0.474 1.242 1.240
H 1.302 -0.484 1.357
H -1.646 -0.329 2.324

Product (Å), at +2.9 kcal/mol:
C 0.056 -1.942 -0.738
C 0.265 -0.469 -0.667
N -0.122 0.345 -1.588
C 0.255 1.684 -1.156
C 0.917 1.526 0.175
C 0.925 0.214 0.461
O -1.490 -0.738 2.277
H 1.011 -2.463 -0.677
H -0.439 -2.203 -1.669
H -0.553 -2.270 0.105
H -0.634 2.319 -1.113
H 0.923 2.130 -1.897
H 1.318 2.331 0.771
H -1.134 0.026 1.817
H 1.325 -0.270 1.338
H -2.348 -0.454 2.593

Changing bonds at start, saddle and product (Å; atoms numbered as listed): C5–H14 1.09, 1.28, 3.03; C6–O7 1.43, 2.04, 3.17; O7–H14 2.37, 1.37, 0.96